Calculated reaction path (gas phase, no zero-point energy; ±0.6 kcal/mol)

OCC1=C(S)C=CC1 → C=C1CC=CC1=S.O (loss of water)

Reactant (Å):
O 1.17 -1.88 1.24
C 0.92 -0.48 1.37
C 0.14 0.09 0.24
C -1.07 -0.32 -0.20
S -2.07 -1.63 0.40
C -1.52 0.54 -1.30
C -0.57 1.47 -1.54
C 0.57 1.27 -0.59
H 1.51 -2.03 0.35
H 1.86 0.06 1.49
H 0.36 -0.39 2.30
H -1.10 -2.23 1.10
H -2.45 0.42 -1.82
H -0.61 2.24 -2.29
H 1.50 1.07 -1.13
H 0.74 2.16 0.02

Transition state (Å), 29 kcal/mol above it:
O 0.90 -2.08 1.12
C 0.73 -0.36 1.43
C 0.10 0.23 0.31
C -1.14 -0.23 -0.12
S -1.92 -1.62 0.48
C -1.55 0.61 -1.25
C -0.57 1.48 -1.54
C 0.60 1.31 -0.61
H 1.28 -2.14 0.24
H 1.74 -0.08 1.68
H 0.10 -0.55 2.29
H -0.13 -2.19 0.96
H -2.50 0.50 -1.76
H -0.60 2.22 -2.33
H 1.49 1.01 -1.18
H 0.85 2.24 -0.10

Product (Å), at -1 kcal/mol:
O 0.24 -3.19 2.16
C 1.17 -0.14 0.88
C 0.34 0.44 0.01
C -0.95 -0.10 -0.47
S -1.66 -1.53 -0.10
C -1.50 0.89 -1.38
C -0.68 1.94 -1.50
C 0.55 1.79 -0.65
H 0.40 -4.09 1.90
H 2.09 0.35 1.17
H 0.95 -1.11 1.31
H -0.37 -2.85 1.50
H -2.45 0.75 -1.89
H -0.86 2.81 -2.11
H 1.46 1.80 -1.26
H 0.65 2.59 0.07

Changing bonds at start, saddle and product (Å; atoms numbered as listed): O1–C2 1.43, 1.75, 3.43; S5–H12 1.34, 1.94, 2.44; O1–H12 2.30, 1.05, 0.97


C=CONN(C)CC → C=CN(C)CC.N=O

Reactant (Å):
C 2.25 2.38 -1.01
C 1.84 1.12 -1.06
O 1.68 0.38 0.07
N 1.14 -0.96 -0.27
N -0.10 -1.14 0.31
C -0.14 -0.87 1.74
C -1.12 -0.41 -0.45
C -2.52 -0.86 -0.09
H 2.48 2.86 -0.07
H 2.37 2.94 -1.93
H 1.60 0.60 -1.98
H 1.78 -1.54 0.25
H -1.06 -1.27 2.16
H 0.70 -1.38 2.21
H -0.07 0.20 1.96
H -0.92 -0.62 -1.50
H -1.02 0.67 -0.29
H -2.80 -0.59 0.92
H -3.24 -0.39 -0.76
H -2.62 -1.94 -0.20

Transition state (Å), 59 kcal/mol above it:
C 1.49 1.73 -1.00
C 1.23 1.15 0.20
O 2.20 -0.18 0.80
N 1.16 -1.09 0.48
N 0.14 -0.06 0.31
C -0.67 0.16 1.51
C -0.66 -0.28 -0.91
C -1.41 -1.60 -0.88
H 1.65 1.16 -1.90
H 1.76 2.77 -1.00
H 1.13 1.79 1.07
H 0.92 -1.57 1.35
H -1.35 -0.67 1.68
H 0.01 0.27 2.35
H -1.24 1.08 1.38
H 0.04 -0.26 -1.74
H -1.33 0.57 -1.01
H -2.17 -1.64 -0.10
H -1.92 -1.74 -1.83
H -0.72 -2.43 -0.75

Product (Å), at +6 kcal/mol:
C 1.07 1.93 -1.13
C 0.89 1.23 -0.01
O 2.65 -1.02 1.74
N 2.57 -1.67 0.72
N 0.05 0.13 0.19
C -0.54 0.09 1.52
C -0.88 -0.14 -0.90
C -1.65 -1.43 -0.71
H 0.51 1.75 -2.04
H 1.82 2.70 -1.15
H 1.48 1.46 0.87
H 1.74 -1.29 0.18
H -0.90 -0.91 1.74
H 0.22 0.34 2.25
H -1.38 0.79 1.62
H -0.29 -0.21 -1.81
H -1.57 0.70 -1.03
H -2.37 -1.36 0.10
H -2.21 -1.65 -1.62
H -0.98 -2.26 -0.52

Changing bonds at start, saddle and product (Å; atoms numbered as listed): C2–O3 1.36, 1.75, 3.34; N4–N5 1.39, 1.45, 3.14; C2–N5 3.28, 1.64, 1.40


C=C/C=C(\C)SC → C=C(/C=C\C)SC ([1,5] hydrogen shift)

Reactant (Å):
C -0.41 -1.01 -2.53
C 0.82 -0.96 -2.00
C 1.22 -0.22 -0.80
C 0.51 -0.09 0.34
C -0.85 -0.66 0.60
S 1.31 0.72 1.69
C 0.02 1.85 2.24
H -0.59 -1.57 -3.44
H -1.24 -0.47 -2.10
H 1.62 -1.47 -2.52
H 2.21 0.22 -0.82
H -1.04 -1.50 -0.07
H -1.64 0.07 0.43
H -0.92 -1.01 1.63
H -0.23 2.56 1.46
H 0.43 2.39 3.10
H -0.87 1.31 2.56

Transition state (Å), 35 kcal/mol above it:
C -0.52 -1.34 -2.07
C 0.76 -0.75 -2.00
C 1.14 0.13 -0.99
C 0.39 0.20 0.19
C -0.92 -0.32 0.28
S 1.32 0.53 1.66
C 0.20 1.60 2.57
H -0.60 -2.26 -2.64
H -1.38 -0.69 -2.21
H 1.56 -1.15 -2.61
H 2.15 0.52 -0.98
H -0.80 -1.34 -0.70
H -1.70 0.14 -0.31
H -1.26 -0.61 1.27
H -0.02 2.50 1.99
H 0.73 1.89 3.48
H -0.72 1.09 2.84

Product (Å), at -1 kcal/mol:
C -0.51 -1.58 -2.01
C 0.71 -0.72 -1.98
C 1.08 0.15 -1.03
C 0.33 0.47 0.19
C -0.99 0.71 0.22
S 1.39 0.54 1.59
C 0.27 1.04 2.90
H -0.25 -2.58 -2.35
H -1.25 -1.18 -2.71
H 1.39 -0.82 -2.83
H 2.03 0.66 -1.14
H -0.97 -1.64 -1.03
H -1.55 0.70 -0.71
H -1.53 0.95 1.12
H -0.19 2.00 2.67
H 0.88 1.14 3.80
H -0.49 0.29 3.07

Changing bonds at start, saddle and product (Å; atoms numbered as listed): C5–H12 1.09, 1.42, 2.67; C1–H12 2.59, 1.40, 1.09